Isomers, calculated energies in kJ/mol (gas phase, no zero-point energy; best shapes found; machine-learned potential, ±2 kJ/mol)

CC1=NCCC(=O)O1  0
O=CN1CCC(=O)C1  24
CC1N=CCC(=O)O1  33
O=C1CCN=CCO1  88
O=C1CCN2CC2O1  135
O=CCCN1CC1=O  213
O=C=CCN1CC1O  248
O=C(O)CCN1C=C1  316